[1,5] hydrogen shift, calculated (electronic energies, gas phase; closed-shell steps only; machine-learned potential, ±0.6 kcal/mol)

barrier in kcal/mol
C=C/C=C(\N)C(=O)C(=O)N=C | C=NC(=O)C(=O)C(=N)/C=C\C | 35
O=[N+]([O-])/C=C\CCl | [O-]/[N+](O)=C/C=C/Cl | 38
O=[N+]([O-])/C=C\CO | [O-]/[N+](O)=C/C=C/O | 39
BOC(S)=C1CSC1 | [BH3-]OC(=[SH+])C1=CSC1 | 41
C=C1C(=O)CC(Cl)=C1F | CC1=C(F)C(Cl)=CC1=O | 82
NC1=NC(=O)CC1 | NC1=CCC(O)=N1 | 103